Isomers, calculated energies in kcal/mol (gas phase, no zero-point energy; best shapes found; from a machine-learned potential)

isomer,energy
C/C([C]N)=C/N,0.0
CC1=C(N)C1N,6.4 ± 0.4
CC1=CC1(N)N,6.8 ± 0.4

---

isomer,energy
CC[C@@H]1CC([C@@H](Cl)CC)=NO1,0.0
CC[C@@H](Cl)C1=NO[C@H](C)CC1,1.2 ± 0.8
CCC(Cl)C1=NOCCCC1,7.8 ± 0.8
CCC[C@@H]1CC[C@@H](Cl)[C@H]1N=O,17.5 ± 0.8
CCC/C=C(\N=O)C(Cl)CC,27.7 ± 0.8

---

isomer,energy
N=C1CSCC1(O)O,0.0
CC1=NSCC1(O)O,4.1 ± 0.6
CC(=N)C(O)(O)C=S,15.7 ± 0.6
C=C1NSCC1(O)O,18.5 ± 0.6
C[C@@]12NSC[C@]1(O)O2,25.2 ± 0.6

---

isomer,energy
CC[SiH2]C(S)=C=O,0.0
CC[SiH2]OC#CS,15.9 ± 0.5
CC[SiH2][O+]=C=C[S-],38.6 ± 0.5

---

isomer,energy
C=C1C=CNC1(C)O,0.0
CC(=O)/C(C)=C/C=N,2.3 ± 0.6
C=C(/C=C\N)C(C)=O,3.6 ± 0.6
CC(=O)/C(C)=C\C=N,3.8 ± 0.6

---

isomer,energy
C=CCCC#[N+]CO,0.0
OC[N+]#CCC1CC1,6.1 ± 0.6
[OH+]=CN[C]CC1CC1,58.3 ± 2.1

---

isomer,energy
O=C1C2=NOCC2=NC1Cl,0.0
O=C1C(Cl)=NC2=C1NOC2,18.1 ± 0.7
N=C1C(=O)C(Cl)=[N+]=C1C[O-],30.7 ± 2.1
[O-]C1=C2[NH2+]OC=C2N=C1Cl,42.0 ± 0.7

---

isomer,energy
C=C(OBC)OC(O)CC1CC1,0.0
C[BH2-]/[O+]=C(/C)OC(=O)CC1CC1,12.8 ± 0.8
C[BH2-]/[O+]=C(/C)O/C(O)=C/C1CC1,30.4 ± 0.8

---

isomer,energy
CC1=NCC(O)S1,0.0
CC(=S)NCC=O,3.1 ± 0.5
C=C1NCC(O)S1,12.0 ± 0.5
C=C(S)NCC=O,22.6 ± 0.5
C=C=NCC(O)S,36.0 ± 0.5

---

isomer,energy
O=C1CCCC(F)(F)N1,0.0
OC1=NC(F)(F)CCC1,9.6 ± 0.6
CCCC(F)(F)N=C=O,15.7 ± 0.6
N=C(F)CCCC(=O)F,16.9 ± 0.6
OC1=CCCC(F)(F)N1,21.1 ± 0.6
CCCC(=O)N=C(F)F,31.8 ± 0.6
NC(F)(F)CCC=C=O,34.7 ± 0.6
N=C(O)CCC=C(F)F,40.3 ± 0.6